Computed reactant, transition state and product (electronic energies, gas phase; ±3 kJ/mol)

F[C@@H]1C/C1=C1/CO[C@@H]1[SiH3] → FC1C/C1=C1/CO[SiH2]C1

Start (Å)
F 0.33 -3.47 0.33
C -0.54 -2.43 0.55
C -1.27 -1.86 -0.65
C -0.20 -1.11 0.04
C 0.58 -0.05 0.10
C 1.73 0.41 0.96
O 1.81 1.64 0.20
C 0.70 1.24 -0.66
Si -0.77 2.42 -0.48
H -1.06 -2.55 1.48
H -2.30 -1.57 -0.53
H -1.01 -2.30 -1.61
H 1.49 0.58 2.01
H 2.64 -0.18 0.87
H 1.03 1.13 -1.70
H -1.10 2.50 0.96
H -0.43 3.75 -1.00
H -1.91 1.87 -1.23

Saddle point (Å), 175 kJ/mol above the start
F 1.09 -3.22 0.61
C -0.11 -2.61 0.46
C -0.65 -2.40 -0.94
C -0.14 -1.28 -0.14
C 0.21 0.03 -0.07
C 1.13 0.71 0.93
O 1.34 1.97 0.38
C -0.31 0.99 -0.95
Si -0.27 2.71 -0.08
H -0.80 -2.86 1.26
H -1.72 -2.52 -1.08
H -0.03 -2.71 -1.76
H 0.67 0.76 1.93
H 2.07 0.16 1.01
H -0.77 0.68 -1.89
H -0.62 2.87 1.36
H 0.34 3.83 -0.82
H -1.73 2.89 -0.56

Product (Å), -257 kJ/mol from the start
F 0.59 -3.25 0.64
C -0.41 -2.33 0.82
C -1.36 -2.10 -0.34
C -0.36 -1.09 0.07
C 0.24 0.07 -0.16
C 1.39 0.56 0.68
O 1.23 1.96 0.89
C -0.20 1.10 -1.16
Si 0.16 2.65 -0.16
H -0.79 -2.37 1.83
H -2.41 -1.95 -0.11
H -1.16 -2.65 -1.25
H 1.43 0.05 1.65
H 2.34 0.39 0.17
H 0.46 1.08 -2.04
H -1.02 3.19 0.54
H 0.80 3.74 -0.93
H -1.22 0.95 -1.50

Changing bonds at start, saddle and product (Å; atoms numbered as listed): O7-C8 1.47, 2.33, 2.64; Si9-H18 1.48, 1.55, 2.57; O7-Si9 2.78, 1.82, 1.65; C8-H18 2.74, 2.41, 1.09


C[BH2-][O+]1CC1[Si](C)(C)C → CBOCC[Si](C)(C)C

Start (Å)
C -1.34 -0.59 -1.02
O -0.13 0.17 -1.19
C -0.22 -0.82 -0.10
Si -0.07 -0.04 1.61
C -1.37 1.29 1.75
C -0.33 -1.39 2.87
C 1.65 0.67 1.71
H -2.18 0.01 -0.71
H -1.50 -1.30 -1.82
H 0.39 -1.68 -0.35
H -1.30 1.98 0.91
H -2.37 0.86 1.76
H -1.24 1.86 2.67
H -0.24 -1.00 3.88
H -1.32 -1.84 2.77
H 0.42 -2.18 2.75
H 1.82 1.36 0.88
H 2.40 -0.11 1.66
H 1.80 1.23 2.64
C 0.40 0.71 -3.66
B 0.86 -0.24 -2.46
H 0.56 1.77 -3.44
H -0.64 0.58 -3.95
H 1.00 0.48 -4.54
H 1.95 -0.03 -1.99
H 0.61 -1.42 -2.60

Saddle point (Å), 151 kJ/mol above the start
C -1.57 -1.14 -0.84
O -1.10 0.03 -1.49
C -0.28 -1.15 -0.14
Si 0.06 -0.01 1.33
C -1.20 1.36 1.37
C -0.16 -1.17 2.78
C 1.80 0.63 1.24
H -2.45 -0.93 -0.24
H -1.73 -1.97 -1.53
H 0.41 -1.95 -0.37
H -1.09 2.00 0.50
H -2.22 0.98 1.39
H -1.05 1.96 2.27
H 0.00 -0.62 3.71
H -1.17 -1.59 2.81
H 0.55 -1.99 2.75
H 1.92 1.30 0.39
H 2.51 -0.19 1.12
H 2.05 1.17 2.15
C 0.62 1.11 -3.03
B 0.29 -0.22 -2.23
H 0.71 1.99 -2.38
H -0.19 1.32 -3.74
H 1.54 1.03 -3.61
H 1.13 -0.39 -1.31
H 0.19 -1.25 -2.86

Product (Å), -273 kJ/mol from the start
C -1.01 -1.08 -1.09
O -0.43 0.12 -1.60
C -0.25 -1.54 0.14
Si -0.00 -0.20 1.45
C -1.58 0.79 1.62
C 0.39 -1.06 3.07
C 1.41 0.93 1.01
H -2.04 -0.85 -0.84
H -1.01 -1.84 -1.88
H -0.81 -2.36 0.60
H -1.80 1.33 0.70
H -2.43 0.14 1.84
H -1.50 1.51 2.43
H 0.60 -0.33 3.86
H -0.44 -1.68 3.41
H 1.27 -1.70 2.97
H 1.24 1.39 0.04
H 2.36 0.38 0.96
H 1.53 1.72 1.75
C 0.71 1.54 -3.34
B 0.05 0.20 -2.86
H 0.78 2.29 -2.56
H 0.14 1.95 -4.17
H 1.71 1.34 -3.74
H 0.72 -1.95 -0.15
H -0.04 -0.76 -3.57

Bond lengths, start to saddle to product (Å; atoms in order): O2-C3 1.48, 1.97, 2.41; B21-H25 1.21, 1.26, 3.52; C3-H25 2.98, 1.98, 1.09


CNOC(O)NC → CN.CNOC=O (loss of methylamine)

Start (Å)
C -1.66 -1.44 1.65
N -1.45 -0.64 0.45
O -0.74 0.54 0.86
C 0.53 0.53 0.23
O 1.26 1.56 0.77
N 0.37 0.71 -1.18
C 1.60 0.43 -1.92
H -2.09 -0.86 2.47
H -0.71 -1.86 1.97
H -2.33 -2.26 1.39
H -2.35 -0.26 0.16
H 1.05 -0.40 0.50
H 0.90 2.37 0.39
H -0.36 0.06 -1.48
H 1.98 -0.58 -1.75
H 1.41 0.55 -2.99
H 2.36 1.14 -1.63

Saddle point (Å), 152 kJ/mol above the start
C -1.29 -1.63 1.66
N -1.30 -0.76 0.49
O -0.87 0.55 0.92
C 0.45 0.75 0.44
O 0.95 1.92 0.81
N 0.37 1.03 -1.07
C 1.40 0.39 -1.89
H -1.82 -1.20 2.51
H -0.26 -1.82 1.95
H -1.75 -2.57 1.38
H -2.27 -0.58 0.25
H 1.04 -0.16 0.62
H 0.69 2.07 -0.51
H -0.56 0.89 -1.44
H 1.23 -0.69 -1.95
H 1.40 0.82 -2.88
H 2.36 0.57 -1.42

Product (Å), -12 kJ/mol from the start
C -1.18 -1.25 1.76
N -0.08 -0.92 0.86
O 0.34 0.42 1.20
C 1.63 0.43 1.60
O 2.19 1.44 1.88
N -0.81 0.55 -1.64
C 0.47 0.59 -2.36
H -1.96 -0.49 1.77
H -0.79 -1.38 2.77
H -1.60 -2.19 1.43
H -0.47 -0.75 -0.07
H 2.06 -0.58 1.61
H -0.88 1.35 -1.03
H -1.58 0.61 -2.29
H 0.52 -0.26 -3.04
H 0.62 1.50 -2.94
H 1.28 0.50 -1.65

Changing bonds at start, saddle and product (Å; atoms numbered as listed): C4-N6 1.44, 1.54, 4.06; O5-H13 0.96, 1.35, 4.23; N6-H13 2.35, 1.23, 1.01